Calculated reactions (electronic energies, gas phase; from a machine-learned potential)

reaction, barrier (kJ/mol)
CC/N=N\C(C)CN>>C/C=N/NCC.C=N  199 ± 2
CC/N=N\C(C)CN>>C/C=N\N=C(/C)CN.[H][H]  321 ± 2
CC1=C=NC2CN2C1>>C1=NC1.C=C(C)C#N  82 ± 2
CC1=C=NC2CN2C1>>C=NC/C=N/C#CC  139 ± 2
CC1=C=NC2CN2C1>>CC12C#[N+][CH-]CN1C2  152 ± 9